Computed reactions, easiest found (gas phase, electronic energies; reactants and products apart; closed-shell steps only; machine-learned potential)

Start: C=C(N)C(=C)NOC

| product | reaction energy (eV) | barrier (eV) |
|---|---|---|
| C=C(N)C(C)=N.C=O | -1.34 ± 0.02 | 1.17 ± 0.03 |
| CONC1=C(N)CC1 | 0.36 ± 0.02 | 1.85 ± 0.02 |
| C=C([N-]OC)C(C)=[NH2+] | 0.93 ± 0.09 | 1.96 ± 0.03 |

---

Start: COC(=O)NC(=O)NC(F)(F)F

| product | reaction energy (eV) | barrier (eV) |
|---|---|---|
| COC(=N)O.O=C=NC(F)(F)F | 1.79 ± 0.04 | 1.72 ± 0.04 |
| CO/C(O)=N\C(=O)NC(F)(F)F | 1.07 ± 0.04 | 2.36 ± 0.04 |
| COC(=O)N=C=O.NC(F)(F)F | 1.09 ± 0.04 | 2.63 ± 0.04 |
| CO.O=C=NC(=O)NC(F)(F)F | 1.41 ± 0.04 | 2.64 ± 0.04 |
| COC(=O)NC(=O)N=C(F)F.F | 1.44 ± 0.04 | 3.06 ± 0.04 |

---

Start: COC(=O)NC(=O)NCC#N

| product | reaction energy (eV) | barrier (eV) |
|---|---|---|
| COC(=O)/N=C(/O)NCC#N | 0.68 ± 0.03 | 1.94 ± 0.03 |
| COC(N)=O.N#CCN=C=O | 1.15 ± 0.03 | 2.65 ± 0.03 |
| COC(=O)N=C=O.N#CCN | 1.42 ± 0.03 | 2.66 ± 0.03 |
| CO.N#CCNC(=O)N=C=O | 1.39 ± 0.03 | 3.49 ± 0.03 |

---

Start: BCC(C)CO.O=C[SiH2]Cl

| product | reaction energy (eV) | barrier (eV) |
|---|---|---|
| CC(CO)CBOC[SiH2]Cl | -2.76 ± 0.03 | -0.02 ± 0.03 |
| BCC(C)CO[SiH2]Cl.C=O | -1.37 ± 0.03 | 1.49 ± 0.03 |
| BCC(C)COC=O.[SiH3]Cl | -0.73 ± 0.03 | 2.38 ± 0.03 |
| BCC(C)C.O=C[SiH](O)Cl | -2.05 ± 0.03 | 2.69 ± 0.03 |

---

Start: CN(O)C(=N)C(C)(C)O

| product | reaction energy (eV) | barrier (eV) |
|---|---|---|
| C=NC(=N)C(C)(C)O.O | -0.94 ± 0.03 | 2.75 ± 0.03 |
| C=C(C)C(=N)N(C)O.O | 0.69 ± 0.03 | 3.00 ± 0.03 |
| CN/C(=N/O)C(C)(C)O | -0.23 ± 0.03 | 3.04 ± 0.03 |
| CC(C)O.CN(O)C#N | 1.01 ± 0.03 | 4.52 ± 0.03 |

---

Start: N#CNC(=O)Nc1ccc(C(F)(F)F)cc1

| product | reaction energy (eV) | barrier (eV) |
|---|---|---|
| N#C/N=C(\[O-])[NH2+]c1ccc(C(F)(F)F)cc1 | 1.26 ± 0.05 | 2.16 ± 0.05 |
| N#CN.O=C=Nc1ccc(C(F)(F)F)cc1 | 0.92 ± 0.05 | 2.42 ± 0.05 |
| N=C=NC(=O)Nc1ccc(C(F)(F)F)cc1 | 0.19 ± 0.05 | 3.59 ± 0.05 |

---

Start: O=C(O)NC(=O)NCCO

| product | reaction energy (eV) | barrier (eV) |
|---|---|---|
| N=C(O)NCCO.O=C=O | 0.59 ± 0.03 | 0.79 ± 0.03 |
| NC(=O)NCCO.O=C=O | -0.10 ± 0.03 | 2.22 ± 0.03 |
| O=C(/N=C(\[O-])O)[NH2+]CCO | 0.98 ± 0.03 | 2.26 ± 0.03 |
| O=C(O)N/C(O)=N\CCO | 0.88 ± 0.03 | 2.56 ± 0.03 |
| NC(=O)O.O=C=NCCO | 0.86 ± 0.03 | 2.67 ± 0.03 |

---

Start: C=CC(S)C=C.OCOC=S

| product | reaction energy (eV) | barrier (eV) |
|---|---|---|
| C=CC(S)CCOCOC=S | -0.53 ± 0.03 | 2.56 ± 0.03 |

---

Start: C[C@H](S)[C@H](C)Br.O=C=C=C(F)Cl

| product | reaction energy (eV) | barrier (eV) |
|---|---|---|
| C[C@H](Br)[C@H](C)SC(=O)/C=C(/F)Cl | -1.87 ± 0.04 | 1.13 ± 0.04 |
| C[C@H](Br)[C@H](C)SC(=O)/C=C(\F)Cl | -1.86 ± 0.04 | 1.18 ± 0.04 |

---

Start: CC1OCCC(C=N)=C1F

| product | reaction energy (eV) | barrier (eV) |
|---|---|---|
| C=C(C=N)/C(F)=C\C.C=O | 1.63 ± 0.03 | 2.67 ± 0.03 |
| CC1=C(F)/C(=C\N)CCO1 | -0.05 ± 0.03 | 2.95 ± 0.03 |
| CC1=C=C(C=N)CCO1.F | 2.00 ± 0.03 | 4.51 ± 0.03 |
| C#N.CC1OCCC=C1F | 0.63 ± 0.03 | 4.58 ± 0.03 |

---

Start: CC1=C(C#N)N=CC1C

| product | reaction energy (eV) | barrier (eV) |
|---|---|---|
| CC1=C(C)C(C#N)=NC1 | -0.12 ± 0.03 | 1.12 ± 0.03 |
| CC1=CC(C)N=C1C#N | -0.05 ± 0.03 | 1.78 ± 0.03 |
| CC1(C)C=CN=C1C#N | 0.14 ± 0.03 | 1.91 ± 0.03 |
| C[C@H]1C(C#N)=N[C@@H]2C[C@@H]21 | 0.57 ± 0.03 | 3.29 ± 0.03 |
| C[C@]12C[C@H]1CN=C2C#N | 0.52 ± 0.03 | 3.31 ± 0.03 |
| C=C1C(C#N)=NCC1C | 0.21 ± 0.03 | 3.53 ± 0.03 |

---

Start: CC1CC1=N.CNP(C)CN

| product | reaction energy (eV) | barrier (eV) |
|---|---|---|
| CNP(C)CNC(=N)C(C)C | -2.29 ± 0.03 | 1.91 ± 0.03 |